Computed activation energies (gas phase, electronic energies; relative to separate molecules; closed-shell steps only)

From C/C(C=O)=C\O.CNc1n[nH]c(=O)o1
- CN[C@@]12OC=C(C)[C@H](O)N1NC(=O)O2: activation energy 1.13 ± 0.04 eV  ([4+2] cycloaddition)
- C=C(C=O)[C@@H](O)[C@]1(O)NN=C(NC)O1: activation energy 2.37 ± 0.04 eV  (addition)


From C=C(C=C=C=O)CCl
- O=C=C1C=C(CCl)C1: activation energy 1.72 ± 0.03 eV  (ring closure (ring of 4))
- ClCC1=CC#COC1: activation energy 2.92 ± 0.02 eV  (ring closure (ring of 6))
- C#CC=O.C=C=CCl: activation energy 3.32 ± 0.03 eV
- C#CC(=C)CCl.[C-]#[O+]: activation energy 3.45 ± 0.02 eV  (loss of carbon monoxide)


From C=C1CP2CN12.C=CCC(=C)O
- C=C/C=C(\O)CC1(C)CP2CN21: activation energy 1.60 ± 0.04 eV  (addition)
- C=CCC(=C)OCC1CP2CN12: activation energy 2.49 ± 0.04 eV  (addition)


From C/C(Cl)=C1\[C@@H](Br)C[C@@]1(C)F
- Br.C=C(Cl)C1=CCC1(C)F: activation energy 1.79 ± 0.03 eV  (loss of hydrogen bromide)
- Br.C/C(Cl)=C1\C=CC1(C)F: activation energy 2.29 ± 0.03 eV  (loss of hydrogen bromide)
- CC1=CC(Br)/C1=C(\C)Cl.F: activation energy 2.60 ± 0.03 eV  (loss of hydrogen fluoride)
- C=C1CC(Br)/C1=C(\C)Cl.F: activation energy 2.61 ± 0.03 eV  (loss of hydrogen fluoride)
- CC1=C([C@](C)(F)Cl)[C@@H](Br)C1: activation energy 2.89 ± 0.03 eV  ([1,3] shift of a group)
- C=C=C1[C@@H](Br)C[C@@]1(C)F.Cl: activation energy 3.11 ± 0.03 eV  (loss of hydrogen chloride)


From C=CC(C#CS)=C(O)O
- C/C=C(/C#CS)C(=O)O: activation energy 1.00 ± 0.03 eV  ([1,5] hydrogen shift)
- C=CC(=C=CS)C(=O)O: activation energy 1.33 ± 0.03 eV  ([1,5] hydrogen shift)
- C=CC(C1=CS1)=C(O)O: activation energy 2.00 ± 0.03 eV
- C=CC(=C=O)C#CS.O: activation energy 2.19 ± 0.03 eV  (loss of water)


From C1=[NH+][CH-]CS1
- C=CNC=S: activation energy 0.33 ± 0.02 eV  (ring opening)
- C1=CSCN1: activation energy 1.39 ± 0.02 eV  (hydrogen shift)
- C1=NCSC1: activation energy 1.50 ± 0.02 eV  ([1,2] hydrogen shift)
- C1=NCCS1: activation energy 1.50 ± 0.02 eV  ([1,2] hydrogen shift)


From C[C@@H]1OCS[C@H](C(=O)Cl)O1
- CC(OC=S)O/C=C(\O)Cl: activation energy 2.52 ± 0.03 eV
- CC1OC[S+](/C=C(/[O-])Cl)O1: activation energy 3.09 ± 0.09 eV  ([1,2] shift of a group)
- C[C@H]1O[C@@H]2S[C@H](O1)[C@]2(O)Cl: activation energy 5.17 ± 0.03 eV


From NC(F)C(=O)CO
- F.N=CC(=O)CO: activation energy 2.09 ± 0.02 eV  (loss of hydrogen fluoride)
- F.[NH2+]=C/C([O-])=C\O: activation energy 2.49 ± 0.02 eV  (loss of hydrogen fluoride)
- OC[C@@]1(O)N[C@@H]1F: activation energy 2.58 ± 0.02 eV
- OC[C@@]1(O)N[C@H]1F: activation energy 2.96 ± 0.02 eV
- NC(F)/C(O)=C\O: activation energy 3.13 ± 0.02 eV  ([1,3] hydrogen shift)
- N/C(F)=C(\O)CO: activation energy 3.33 ± 0.02 eV  ([1,3] hydrogen shift)
- C=O.NC(F)C=O: activation energy 4.56 ± 0.02 eV  (loss of formaldehyde)


From CC(CCCO)OCF
- C=CCCCO.OCF: activation energy 2.97 ± 0.03 eV
- C=CCC(C)OCF.O: activation energy 3.30 ± 0.03 eV  (loss of water)
- CCCCCO.O=CF: activation energy 3.87 ± 0.09 eV
- C=O.CCC(C)OCF: activation energy 4.03 ± 0.03 eV  (loss of formaldehyde)
- CC(CCO)COCF: activation energy 4.04 ± 0.03 eV
- C[C@@H](O)CC[C@@H](O)CF: activation energy 4.85 ± 0.03 eV


From C[C@@H](CN)N=C=C(N)[C@@H](C)N
- C=CCN.C[C@@H](N)[C@H](N)C#N: activation energy 1.60 ± 0.03 eV
- CC(CN)NC#CN.CC=N: activation energy 2.22 ± 0.03 eV
- C=CC(N)=C=NC(C)CN.N: activation energy 3.12 ± 0.03 eV  (loss of ammonia)


From C=CNC#CS.CC(Cl)Br
- C=CN[C][C@@H](S)C[C@H](Cl)Br: activation energy 2.43 ± 0.09 eV  (addition)


From CN(CC=O)C1CC1
- CC/C=[N+](C)/C=C\[O-]: activation energy 2.69 ± 0.02 eV
- C=CCN(C)CC=O: activation energy 3.04 ± 0.09 eV
- C/C=C/N(C)CC=O: activation energy 3.07 ± 0.03 eV
- C=C(C)N(C)CC=O: activation energy 3.24 ± 0.09 eV